Isomers, calculated energies in kcal/mol (gas phase, no zero-point energy; best shapes found; from a machine-learned potential, ±0.7 kcal/mol)

isomer,energy
C#CCN1COCCC1=O,0
C#CCN(CO)C(=O)C=C,10
C=C=COC1=NCOCC1,15
C#CC/N=C/OCCC=O,22
OC12C=C=CN1COCC2,39
C#CC[NH+]1COCC=C1[O-],39